[1,3] hydrogen shift, calculated (electronic energies, gas phase; closed-shell steps only; machine-learned potential)

reaction energy in kJ/mol
- N[C@@]1(C(O)=S)CC[C@H]1O → N[C@@]1(C(=O)S)CC[C@H]1O: -6 ± 3
- O=C1CS[C@@H]2C[C@@H]12 → OC1=CS[C@@H]2C[C@@H]12: 74 ± 2
- C#C/C(O)=C(/C)Br → C#CC(=O)C(C)Br: -30 ± 2
- O=C(CP)CCl → O/C(=C/P)CCl: 34 ± 2
- C=CNNCC(=C)C → C=C(C)CN/N=C/C: -38 ± 2
- C=NNC(=S)[C@@](C)(N)[C@H](C)O → C=N/N=C(/S)[C@@](C)(N)[C@H](C)O: 35 ± 3
- CC1=C=C(N)OCCC1 → CC1=CC(=N)OCCC1: -132 ± 3
- CC1C(=S)NCC=C1F → CC1=C(S)NCC=C1F: 60 ± 3
- C=C=C=C1C(S)=CSC1(C)Br → C=C=C=C1C(=S)CSC1(C)Br: 0 ± 3
- C=C1CCN(C)C1(O)S → C=C1CC[NH+](C)C1(O)[S-]: 43 ± 3
- C=C(O)C[C@@H](N)N[C@H](S)Cl → C=C(O)C[C@@H](N)[NH2+][C@H]([S-])Cl: 69 ± 3
- CNC([S-])=C=[OH+] → C/N=C(\[S-])C=[OH+]: 28 ± 9